Substituent effects on [R]C=CO with hydrogen cyanide (addition), computed (electronic energies, gas phase; relative to separate molecules; lowest routes found; ±0.5 kcal/mol)

R = 2-furyl: C#N.O/C=C\c1ccco1 → N=CC(C=O)c1ccco1

R,barrier / kcal/mol,reaction energy / kcal/mol
H,23,-16
silyl,24,-15
4-pyridyl,25,-12
4-(trifluoromethyl)phenyl,25,-12
2-thienyl,26,-11
amino,26,-14
oxiranyl,27,-11
hydroxymethyl,27,-16
dimethylamino,27,-11
ethynyl,30,-8
chloro,30,-12
2-furyl,31,-7